Substituent effects on [R]CNOC(C)=O ([1,3] hydrogen shift), computed (gas phase, no zero-point energy; closed-shell steps only; lowest routes found; ±0.03 eV)

R = tert-butyl: CC(=O)ONCC(C)(C)C → C=C(O)ONCC(C)(C)C

barrier, reaction energy (eV)
methoxy: 3.23, 1.06
acetyl: 3.24, 1.10
dimethylamino: 3.25, 1.09
H: 3.27, 1.11
2-thienyl: 3.27, 1.10
cyano: 3.27, 1.18
tert-butyl: 3.27, 1.17
methyl: 3.27, 1.10
ethyl: 3.28, 1.10
isopropenyl: 3.28, 1.13
cyclobutyl: 3.29, 1.07
hydroxymethyl: 3.29, 1.22
amino: 3.31, 1.22
fluoro: 3.32, 1.19
difluoromethyl: 3.32, 1.11
carboxymethyl: 3.33, 1.13
vinyl: 3.34, 1.12
fluoromethyl: 3.36, 1.22
cyanomethyl: 3.36, 1.18
methoxymethyl: 3.39, 1.16
2-hydroxyethyl: 3.46, 1.22
chloro: 3.48, 1.30
bromo: 3.48, 1.20
methylsulfonyl: 3.51, 1.17